Computed reactions, easiest found (electronic energies, gas phase; relative to separate molecules; products apart, ions in contact; closed-shell steps only; from a machine-learned potential, ±0.8 kcal/mol)

reaction, barrier, reaction energy (kcal/mol)
CC(C)C#CBr.CSN(C)C=O>>CSN(C)C(O)C(Br)=C=C(C)C,38,-8
CC(C)C#CBr.CSN(C)C=O>>CSN(C)COC(Br)=C=C(C)C,52,6
N=C(F)C1(N=O)CN=NC1=S>>N=C(F)C1=CN=NC1=S.N=O,36,22
N=C(F)C1(N=O)CN=NC1=S>>F.N#CC1(N=O)CN=NC1=S,57,6
N=C(F)C1(N=O)CN=NC1=S>>O=N[C@]12CN3N=C1SN[C@@]32F,73,72
N=C(F)C1(N=O)CN=NC1=S>>N=C(F)C1(N=O)C=NN=C1S,74,-3
N=C(F)C1(N=O)CN=NC1=S>>N=C(F)C1=CN=NC1=[SH+].[N-]=O,79,-2
CCNCCSCC>>C=C.CCSCCN,73,22